Isomers by computed energy, kJ/mol (gas phase, no zero-point energy; best shapes found; ±2 kJ/mol)

CNC(=O)CC(F)F  0
COC(=N)CC(F)F  73
COC(=N)C(F)CF  112
CO/C(N)=C/C(F)F  113